Calculated reaction path (electronic energies, gas phase; machine-learned potential, ±0.7 kcal/mol)

CC1=C=C(O)SC=N1 → Cc1cc(=O)scn1 ([1,3] hydrogen shift)

Reactant (Å):
C 0.638 -1.942 -0.618
C 0.242 -0.552 -0.242
C -0.757 -0.330 0.697
C -1.057 0.980 0.986
O -2.000 1.288 1.879
S -0.351 2.406 0.323
C 0.784 1.658 -0.743
N 0.977 0.401 -0.926
H 0.034 -2.664 -0.079
H 1.694 -2.097 -0.391
H 0.521 -2.083 -1.693
H -2.313 0.413 2.171
H 1.377 2.374 -1.298

Transition state (Å), 14 kcal/mol above it:
C 0.542 -1.937 -0.524
C 0.191 -0.525 -0.192
C -0.772 -0.191 0.713
C -1.062 1.163 0.990
O -1.995 1.226 1.868
S -0.318 2.528 0.295
C 0.801 1.672 -0.759
N 0.951 0.412 -0.902
H -0.078 -2.626 0.039
H 1.593 -2.120 -0.298
H 0.410 -2.109 -1.592
H -1.889 0.006 1.765
H 1.416 2.353 -1.335

Product (Å), at -54 kcal/mol:
C 0.470 -1.877 -0.457
C 0.159 -0.445 -0.162
C -0.799 -0.105 0.738
C -1.185 1.239 1.107
O -2.037 1.532 1.911
S -0.304 2.567 0.280
C 0.789 1.708 -0.748
N 0.938 0.442 -0.891
H -0.164 -2.550 0.113
H 1.514 -2.077 -0.220
H 0.338 -2.066 -1.521
H -1.348 -0.883 1.251
H 1.417 2.368 -1.337

Changing bonds at start, saddle and product (Å; atoms numbered as listed): O5–H12 0.97, 1.23, 2.60; C3–H12 2.27, 1.55, 1.08


FC#C/N=C(\Br)OP12=NC1C2 → C=C/N=P/O/C(Br)=N/C#CF

Reactant (Å):
F 3.422 -2.314 -3.116
C 2.483 -1.730 -2.469
C 1.606 -1.157 -1.891
N 0.619 -0.620 -1.148
C 0.117 0.514 -1.420
Br 0.642 1.649 -2.830
O -0.862 1.021 -0.692
P -1.600 -0.073 0.386
C -0.514 0.063 1.894
C -1.675 0.894 2.362
N -2.456 1.107 1.353
H -0.262 -0.837 2.450
H 0.380 0.653 1.698
H -1.882 1.259 3.366

Transition state (Å), 17 kcal/mol above it:
F -0.558 2.422 -4.875
C -0.299 1.888 -3.740
C -0.022 1.411 -2.679
N 0.153 0.805 -1.490
C 1.186 1.004 -0.785
Br 2.611 2.166 -1.220
O 1.362 0.402 0.386
P 0.583 -1.082 0.639
C -1.353 -1.342 1.901
C -0.231 -1.870 2.547
N 0.960 -1.336 2.200
H -2.293 -1.878 1.845
H -1.416 -0.266 1.800
H -0.274 -2.729 3.211

Product (Å), at 2 kcal/mol:
F 0.094 3.030 -4.926
C 0.232 2.383 -3.829
C 0.401 1.792 -2.802
N 0.439 1.087 -1.656
C 1.488 1.020 -0.948
Br 3.124 1.887 -1.306
O 1.528 0.312 0.177
P 0.413 -0.934 0.347
C -1.918 -1.926 2.351
C -0.601 -1.824 2.547
N 0.246 -0.926 1.885
H -2.502 -2.601 2.956
H -2.428 -1.306 1.626
H -0.108 -2.400 3.320

Changing bonds at start, saddle and product (Å; atoms numbered as listed): P8–C9 1.86, 2.33, 3.23; P8–C10 2.20, 2.22, 2.58


NCOOCCS → NCO.O=CCS

Reactant (Å):
N 0.751 -0.802 -3.016
C 0.350 -0.985 -1.666
O 1.209 -0.208 -0.815
O 0.717 -0.425 0.532
C 0.151 0.804 0.940
C -0.443 0.577 2.312
S -1.916 -0.481 2.324
H 0.699 0.169 -3.286
H 1.696 -1.125 -3.165
H 0.435 -2.032 -1.383
H -0.678 -0.652 -1.524
H 0.932 1.568 0.985
H -0.616 1.120 0.229
H -0.680 1.532 2.774
H 0.289 0.077 2.945
H -2.771 0.456 1.901

Transition state (Å), 41 kcal/mol above it:
N 0.696 -0.398 -3.417
C 0.033 0.177 -2.281
O 0.746 1.033 -1.482
O 0.764 -0.609 0.580
C 0.160 0.343 1.361
C -0.167 -0.180 2.752
S -1.439 -1.472 2.737
H 1.032 0.327 -4.036
H 1.494 -0.944 -3.123
H -0.317 -0.623 -1.612
H -0.865 0.714 -2.614
H 0.913 1.142 1.458
H -0.721 0.780 0.879
H -0.483 0.639 3.395
H 0.715 -0.645 3.189
H -2.434 -0.690 2.301

Product (Å), at -56 kcal/mol:
N -0.865 -0.723 -2.840
C -1.567 -0.516 -1.604
O -1.161 0.621 -0.850
O 1.570 0.458 0.122
C 1.932 0.556 1.264
C 1.100 0.238 2.478
S -0.347 -0.798 2.202
H -0.916 0.103 -3.421
H 0.109 -0.929 -2.678
H -1.467 -1.424 -1.003
H -2.621 -0.353 -1.822
H 2.942 0.936 1.494
H -0.220 0.520 -0.663
H 0.829 1.196 2.932
H 1.735 -0.272 3.204
H -0.925 -0.020 1.273

Changing bonds at start, saddle and product (Å; atoms numbered as listed): O3–O4 1.45, 2.64, 2.90; C5–H13 1.09, 1.10, 2.89; O3–H13 2.49, 2.79, 0.96